Calculated reactions, lowest barriers found (electronic energies, gas phase; products apart; from a machine-learned potential, ±0.5 kcal/mol)

**C#CC(=O)NCC**
- C#C/C(O)=N\CC: barrier 45.8 kcal/mol; reaction energy 12.1 kcal/mol  ([1,3] hydrogen shift)
- C=C=C([O-])/[NH+]=C/C: barrier 58.7 kcal/mol; reaction energy 34.9 kcal/mol  ([1,5] hydrogen shift)
- C#CC(=N)O.C=C: barrier 63.4 kcal/mol; reaction energy 33.6 kcal/mol  (loss of ethylene)
- C#C.CCN=C=O: barrier 74.4 kcal/mol; reaction energy 17.1 kcal/mol  (loss of acetylene)
- C=C1O/C1=N\CC: barrier 80.5 kcal/mol; reaction energy 30.3 kcal/mol
- C#CC(N)=O.C=C: barrier 87.0 kcal/mol; reaction energy 22.7 kcal/mol  (loss of ethylene)
- O=C=C1CCCN1: barrier 90.5 kcal/mol; reaction energy -1.6 kcal/mol